Calculated reactions (gas phase, no zero-point energy; ±3 kJ/mol)

CCN[C:1]1=C(C#N)[N:2]1C → CCN[C:1]/C(C#N)=[N:2]/C (ring opening): broken C1–N2; barrier 79 kJ/mol, reaction energy -76 kJ/mol

C[N:3]1C(NC[CH3:1])=[C:2]1C#N → C/[N:3]=C1\NC[CH2:1][CH:2]1C#N (rearrangement): broken C1–H4, C2–N3; formed C1–C2, C2–H4; barrier 94 kJ/mol, reaction energy -298 kJ/mol

CCNC1=[C:1](C#[N:2])[N:3]1[CH3:4] → CCNC(=[C:1]=C=[NH:2])[N:3]=[CH2:4] (rearrangement): broken C1–N3, C4–H5; formed N2–H5; barrier 129 kJ/mol, reaction energy -82 kJ/mol

CC[NH:1]C1=C(C#[N:2])N1C → CC/[N:1]=C1/C(=C=[NH:2])N1C ([1,5] hydrogen shift): broken N1–H3; formed N2–H3; barrier 216 kJ/mol, reaction energy 44 kJ/mol